Isomers, calculated energies in kcal/mol (electronic energies, gas phase; best shapes found; machine-learned potential)

CN1CC(=O)[C@H](F)[C@H]1O  0.0
CNCC(=O)/C(F)=C\O  5.7 ± 0.6
CNCC(=O)C(F)C=O  8.7 ± 0.6
CN/C=C1/O[C@H](O)[C@H]1F  27.6 ± 0.6

CCCOC(=O)O  0.0
O=C(O)CCCO  4.5 ± 0.3
OC1(O)CCCO1  12.2 ± 0.3

C#C[Si](C)(C)OC  0.0
C/C=C1\OC[SiH]1C  37.5 ± 0.5
C#C[SiH](C)COC  49.4 ± 0.5

C=CC1(OC)S/C1=C/C  0.0
C=CC(S)(C#CC)OC  13.2 ± 0.6
C=C=C1[C@H](C)[C@@]1(S)OC  27.6 ± 0.6

O=c1cccco1  0.0
O=Cc1ccco1  11.4 ± 0.3
O=C=C/C=C\C=O  26.1 ± 0.3
O=CC=C=CC=O  40.9 ± 0.3
O=C=C1C=CCO1  44.2 ± 0.3
C=C=CC(=O)C=O  44.3 ± 0.3
O=C=C=CCC=O  48.1 ± 0.3
C1=CC2OC=C2O1  79.7 ± 0.3

CN/C=C\C1=CCO1  0.0
C/N=C/C#CCCO  2.0 ± 0.6
CN/C=C/C1=CCO1  2.2 ± 0.6
CNC=C=C1CCO1  14.6 ± 0.6

C[C@H]1OCC[C@]1(N)CO  0.0
CCOC(C)C(=N)CO  10.6 ± 0.6
C=C[C@](N)(CO)[C@@H](C)O  11.2 ± 0.7
CCOCCC(=N)CO  13.1 ± 0.6
C=CC(N)(CO)CCO  15.6 ± 0.6

C=C=C(S)CC/C(Br)=N/C  0.0
C#CC(=S)CCC(Br)NC  5.2 ± 0.7
C#CC1([S-])CCC(Br)[NH+]1C  19.2 ± 0.7

CCSP1O[C@H](C)[C@H]1ON  0.0
CCSPC(ON)C(C)=O  4.4 ± 0.7
CCSP/C(ON)=C(\C)O  7.8 ± 0.7
C=C(O)C(ON)PSCC  16.3 ± 0.7

C[Si@@H](Cl)[C@@H]1[C@@H]2CP21  0.0
C[Si@H]1[C@H](Cl)[C@@H]2CP21  21.2 ± 0.5
C=C1P[Si@@H](C)[C@@H]1Cl  27.1 ± 0.5